Calculated reactions, lowest barriers found (electronic energies, gas phase; products apart; closed-shell steps only)

{
  "reactant": "NC(=O)[C@@H]1NC(=O)[C@@H]1[N+](=O)[O-]",
  "reactions_kcal_mol": [
    {
      "product": "NC(=O)C1C=[N+]([O-])OC(=O)N1",
      "barrier": 41.1,
      "reaction_energy": -3.5,
      "error": 0.8,
      "type": "[1,3] shift of a group"
    },
    {
      "product": "NC(=O)C1NC(=O)C=[N+]([O-])O1",
      "barrier": 48.4,
      "reaction_energy": -3.2,
      "error": 0.8,
      "type": "[1,3] shift of a group"
    },
    {
      "product": "NC(=O)C(/C=[N+](/[O-])O)N=C=O",
      "barrier": 55.5,
      "reaction_energy": 2.0,
      "error": 0.8
    },
    {
      "product": "NC(=O)[C@@H]1NC(=O)[C@@H]1ON=O",
      "barrier": 65.3,
      "reaction_energy": -1.4,
      "error": 0.8,
      "type": "[1,2] shift of a group"
    }
  ]
}

{
  "reactant": "CC1OC1(CO)CO",
  "reactions_kcal_mol": [
    {
      "product": "C=CC(O)(CO)CO",
      "barrier": 58.5,
      "reaction_energy": -8.3,
      "error": 0.3
    },
    {
      "product": "CC(=O)C(CO)CO",
      "barrier": 60.2,
      "reaction_energy": -26.1,
      "error": 0.3
    },
    {
      "product": "C/C=[O+]\\[C-](CO)CO",
      "barrier": 63.8,
      "reaction_energy": 46.7,
      "error": 2.0,
      "type": "ring opening"
    },
    {
      "product": "CC(O)/C(=C\\O)CO",
      "barrier": 69.3,
      "reaction_energy": -14.1,
      "error": 0.3
    },
    {
      "product": "C[C@@H]1O[C@@]1(C=O)CO.[H][H]",
      "barrier": 92.6,
      "reaction_energy": 25.6,
      "error": 0.3,
      "type": "loss of hydrogen"
    }
  ]
}

{
  "reactant": "O=C1N[C@@H](Br)[C@H]1CO",
  "reactions_kcal_mol": [
    {
      "product": "Br.O=C1N=CC1CO",
      "barrier": 40.0,
      "reaction_energy": 33.1,
      "error": 0.6,
      "type": "loss of hydrogen bromide"
    },
    {
      "product": "C=O.OC1=CC(Br)N1",
      "barrier": 52.6,
      "reaction_energy": 51.8,
      "error": 0.6,
      "type": "loss of formaldehyde"
    },
    {
      "product": "O[C@]12N[C@@H](Br)[C@H]1CO2",
      "barrier": 57.7,
      "reaction_energy": 27.9,
      "error": 0.6
    },
    {
      "product": "N=CBr.O=C=CCO",
      "barrier": 58.2,
      "reaction_energy": 35.2,
      "error": 0.6,
      "type": "retro-[2+2] cycloaddition"
    },
    {
      "product": "C=C1C(=O)NC1Br.O",
      "barrier": 64.6,
      "reaction_energy": 14.8,
      "error": 0.6,
      "type": "loss of water"
    },
    {
      "product": "C=CC(Br)NC(=O)O",
      "barrier": 67.6,
      "reaction_energy": -17.7,
      "error": 0.6
    },
    {
      "product": "OC[C@H]1C(O)=N[C@H]1Br",
      "barrier": 67.7,
      "reaction_energy": 15.6,
      "error": 0.6,
      "type": "[1,3] hydrogen shift"
    },
    {
      "product": "NC(Br)C(=C=O)CO",
      "barrier": 83.1,
      "reaction_energy": 13.3,
      "error": 0.6
    },
    {
      "product": "O=C=NC(Br)CCO",
      "barrier": 100.8,
      "reaction_energy": -4.6,
      "error": 0.6
    },
    {
      "product": "O=C(CCO)/N=C\\Br",
      "barrier": 121.2,
      "reaction_energy": 3.0,
      "error": 0.6
    }
  ]
}

{
  "reactant": "C=C(C)[C@@H]1C(=O)N[C@H]1OC",
  "reactions_kcal_mol": [
    {
      "product": "C=C(C)C1C=NC1=O.CO",
      "barrier": 60.7,
      "reaction_energy": 32.4,
      "error": 0.7,
      "type": "loss of methanol"
    },
    {
      "product": "C=C(C)[C@@H]1C(O)=N[C@H]1OC",
      "barrier": 62.6,
      "reaction_energy": 15.4,
      "error": 0.7,
      "type": "[1,3] hydrogen shift"
    },
    {
      "product": "C=C(C)C(=C=O)C(N)OC",
      "barrier": 82.2,
      "reaction_energy": 12.6,
      "error": 0.7
    },
    {
      "product": "C=C(C)C(C=O)C(=O)NC",
      "barrier": 82.6,
      "reaction_energy": -16.6,
      "error": 0.7
    },
    {
      "product": "CO[C@@H]1N[C@H]2OCC(C)=C12",
      "barrier": 95.0,
      "reaction_energy": 38.4,
      "error": 2.1
    }
  ]
}

{
  "reactant": "COCC1CC(=O)N1",
  "reactions_kcal_mol": [
    {
      "product": "C=CCOC.N=C=O",
      "barrier": 53.6,
      "reaction_energy": 13.2,
      "error": 0.6,
      "type": "retro-[2+2] cycloaddition"
    },
    {
      "product": "COCC1CC(O)=N1",
      "barrier": 64.4,
      "reaction_energy": 16.0,
      "error": 0.6,
      "type": "[1,3] hydrogen shift"
    },
    {
      "product": "C=C=O.COCC=N",
      "barrier": 67.7,
      "reaction_energy": 36.3,
      "error": 0.6,
      "type": "retro-[2+2] cycloaddition"
    },
    {
      "product": "COCC(N)C=C=O",
      "barrier": 83.1,
      "reaction_energy": 16.4,
      "error": 0.6
    },
    {
      "product": "COCC(C)N=C=O",
      "barrier": 100.1,
      "reaction_energy": -9.0,
      "error": 0.6
    }
  ]
}

{
  "reactant": "CC(=O)OC1CNC1=O",
  "reactions_kcal_mol": [
    {
      "product": "C=COC(C)=O.N=C=O",
      "barrier": 56.0,
      "reaction_energy": 7.0,
      "error": 0.7,
      "type": "retro-[2+2] cycloaddition"
    },
    {
      "product": "C[C@@]1(O)OC2=NC[C@@H]2O1",
      "barrier": 63.6,
      "reaction_energy": 46.2,
      "error": 0.6
    },
    {
      "product": "CC(=O)OC1CN=C1O",
      "barrier": 64.1,
      "reaction_energy": 15.3,
      "error": 0.6,
      "type": "[1,3] hydrogen shift"
    },
    {
      "product": "C=N.CC(=O)OC=C=O",
      "barrier": 67.0,
      "reaction_energy": 45.9,
      "error": 0.7,
      "type": "retro-[2+2] cycloaddition"
    },
    {
      "product": "C=C=O.O=C1NCC1O",
      "barrier": 76.3,
      "reaction_energy": 38.8,
      "error": 0.6,
      "type": "loss of ketene"
    },
    {
      "product": "CC(=O)OC(=C=O)CN",
      "barrier": 83.1,
      "reaction_energy": 24.6,
      "error": 0.6
    },
    {
      "product": "CC(=O)OC1=C(O)NC1",
      "barrier": 93.1,
      "reaction_energy": 27.7,
      "error": 0.7,
      "type": "[1,3] hydrogen shift"
    },
    {
      "product": "CC(=O)OC1CN1C=O",
      "barrier": 95.5,
      "reaction_energy": 19.2,
      "error": 0.6
    },
    {
      "product": "CC(=O)OCCN=C=O",
      "barrier": 97.7,
      "reaction_energy": -11.1,
      "error": 0.6
    }
  ]
}

{
  "reactant": "NC(=O)C1CC(=O)N1",
  "reactions_kcal_mol": [
    {
      "product": "N=C(O)C1CC(=O)N1",
      "barrier": 48.7,
      "reaction_energy": 11.7,
      "error": 0.6,
      "type": "[1,3] hydrogen shift"
    },
    {
      "product": "C=C([O-])/[NH+]=C/C(N)=O",
      "barrier": 51.4,
      "reaction_energy": 33.8,
      "error": 0.6,
      "type": "ring opening"
    },
    {
      "product": "N[C@@]1(O)[C@H]2CC(=O)N21",
      "barrier": 51.5,
      "reaction_energy": 47.5,
      "error": 0.6
    },
    {
      "product": "C=CC(N)=O.N=C=O",
      "barrier": 51.6,
      "reaction_energy": 10.6,
      "error": 0.6,
      "type": "retro-[2+2] cycloaddition"
    },
    {
      "product": "NC1CC(=O)NC1=O",
      "barrier": 53.3,
      "reaction_energy": -15.4,
      "error": 0.6
    },
    {
      "product": "N/C(O)=C1/CC(=O)N1",
      "barrier": 67.8,
      "reaction_energy": 28.4,
      "error": 0.6,
      "type": "[1,3] hydrogen shift"
    },
    {
      "product": "NC(=O)C(N)C=C=O",
      "barrier": 84.0,
      "reaction_energy": 15.5,
      "error": 0.6
    },
    {
      "product": "NC(=O)C1C=C(O)N1",
      "barrier": 87.8,
      "reaction_energy": 29.9,
      "error": 0.6,
      "type": "[1,3] hydrogen shift"
    }
  ]
}

{
  "reactant": "CC/C(C)=C(\\CCl)C(N)O",
  "reactions_kcal_mol": [
    {
      "product": "CC/C(C)=C(/C=O)CCl.N",
      "barrier": 38.3,
      "reaction_energy": 6.2,
      "error": 0.7,
      "type": "loss of ammonia"
    }
  ]
}

{
  "reactant": "C=CCC(N)(S)Cl",
  "reactions_kcal_mol": [
    {
      "product": "C=CCC(N)=S.Cl",
      "barrier": 18.1,
      "reaction_energy": -1.4,
      "error": 0.5,
      "type": "loss of hydrogen chloride"
    },
    {
      "product": "C=CCC(=N)S.Cl",
      "barrier": 20.6,
      "reaction_energy": 9.4,
      "error": 0.5,
      "type": "loss of hydrogen chloride"
    },
    {
      "product": "C=CCC([NH3+])([S-])Cl",
      "barrier": 34.7,
      "reaction_energy": 21.0,
      "error": 0.5,
      "type": "[1,3] hydrogen shift"
    },
    {
      "product": "C=CC.NC(=S)Cl",
      "barrier": 44.4,
      "reaction_energy": 6.7,
      "error": 0.5,
      "type": "loss of propene"
    },
    {
      "product": "C=CCC(=N)Cl.S",
      "barrier": 48.1,
      "reaction_energy": 11.9,
      "error": 0.5,
      "type": "loss of hydrogen sulfide"
    },
    {
      "product": "C[C@@H]1C[C@](N)(Cl)S1",
      "barrier": 53.5,
      "reaction_energy": -7.2,
      "error": 2.1
    }
  ]
}

{
  "reactant": "O=CC1CC(=O)N1",
  "reactions_kcal_mol": [
    {
      "product": "C=C([O-])/[NH+]=C\\C=O",
      "barrier": 45.4,
      "reaction_energy": 43.3,
      "error": 0.5,
      "type": "ring opening"
    },
    {
      "product": "C=CC=O.N=C=O",
      "barrier": 51.7,
      "reaction_energy": 6.9,
      "error": 0.5,
      "type": "retro-[2+2] cycloaddition"
    },
    {
      "product": "C=C=O.N=CC=O",
      "barrier": 63.7,
      "reaction_energy": 34.0,
      "error": 2.1,
      "type": "retro-[2+2] cycloaddition"
    },
    {
      "product": "O=C1C/C(=C\\O)N1",
      "barrier": 72.0,
      "reaction_energy": 9.8,
      "error": 0.5,
      "type": "[1,3] hydrogen shift"
    },
    {
      "product": "NC(C=O)C=C=O",
      "barrier": 80.6,
      "reaction_energy": 15.7,
      "error": 0.5
    },
    {
      "product": "O=CC1C=C(O)N1",
      "barrier": 87.6,
      "reaction_energy": 29.6,
      "error": 0.5,
      "type": "[1,3] hydrogen shift"
    },
    {
      "product": "CC(C=O)N=C=O",
      "barrier": 99.7,
      "reaction_energy": -10.0,
      "error": 0.5
    }
  ]
}

{
  "reactant": "CC[C@@H]1ON[C@H]2C(=O)[C@@]12Cl",
  "reactions_kcal_mol": [
    {
      "product": "CCC1O[NH+]=CC([O-])=C1Cl",
      "barrier": 5.2,
      "reaction_energy": -0.6,
      "error": 0.7,
      "type": "ring opening"
    },
    {
      "product": "CCC1ONC=C1Cl.[C-]#[O+]",
      "barrier": 34.6,
      "reaction_energy": -22.8,
      "error": 0.7,
      "type": "retro-[2+1] cycloaddition"
    },
    {
      "product": "CCc1oncc(=O)c1Cl.[H][H]",
      "barrier": 75.3,
      "reaction_energy": -18.0,
      "error": 1.0,
      "type": "loss of hydrogen"
    }
  ]
}

{
  "reactant": "CB1CCNC(C)(F)O1",
  "reactions_kcal_mol": [
    {
      "product": "CB1CCN=C(C)O1.F",
      "barrier": 37.0,
      "reaction_energy": 12.3,
      "error": 0.6,
      "type": "loss of hydrogen fluoride"
    },
    {
      "product": "C=C1NCCB(C)O1.F",
      "barrier": 40.5,
      "reaction_energy": 23.5,
      "error": 0.6,
      "type": "loss of hydrogen fluoride"
    },
    {
      "product": "C=CNC(C)(F)OBC",
      "barrier": 58.5,
      "reaction_energy": 28.7,
      "error": 0.6
    },
    {
      "product": "C=NC(C)(F)OB(C)C",
      "barrier": 83.2,
      "reaction_energy": 20.1,
      "error": 2.1
    },
    {
      "product": "C=BOC(C)(F)NCC",
      "barrier": 84.1,
      "reaction_energy": 53.6,
      "error": 0.6
    },
    {
      "product": "C.CB1CCN=C(F)O1",
      "barrier": 107.5,
      "reaction_energy": 19.2,
      "error": 0.6,
      "type": "loss of methane"
    }
  ]
}